Isomers, calculated energies in kJ/mol (gas phase, no zero-point energy; best shapes found; from a machine-learned potential, ±2 kJ/mol)

C=C(C=S)C(=O)Br < O=C=C(Br)/C=C\S < OC(Br)=C=CC=S < O=C(Br)C1=CC1S
0, 64, 138, 147

O=CC(C/C=C/[SiH3])C(F)(F)F < O=CC(C/C=C\[SiH3])C(F)(F)F < C=CC([SiH3])O/C=C\C(F)(F)F
0, 5, 94